Calculated relative energies of isomers, kJ/mol (gas phase, no zero-point energy; best shapes found)

| isomer | energy |
|---|---|
| COC([O-])(CCF)CC1CC1 | 0 |
| [CH2-][C@H]1CO[C@](CCF)(OC)C1 | 120 ± 3 |
| COC1(CCF)C[CH-]CCO1 | 136 ± 9 |
| COC(O)([CH-]C1CC1)CCF | 136 ± 3 |

| isomer | energy |
|---|---|
| COC([O-])(COC(F)(F)F)CC1CCC1 | 0 |
| COC(O)([CH-]OC(F)(F)F)CC1CCC1 | 129 ± 4 |
| COC1(COC(F)(F)F)C[CH-]CCCO1 | 164 ± 10 |
| [CH2-]C[C@H]1CO[C@](COC(F)(F)F)(OC)C1 | 175 ± 5 |
| C=C(C[CH2-])CC(O)(COC(F)(F)F)OC | 187 ± 4 |